Calculated reaction path (gas phase, electronic energies; ±0.03 eV)

CC1=C(OC#CF)SC1 → C=C(C)C(=S)OC#CF (ring opening)

Start (Å)
C -0.450 0.096 2.161
C 0.233 0.263 0.853
C -0.071 -0.091 -0.398
O -1.166 -0.755 -0.889
C -1.168 -0.953 -2.190
C -1.198 -1.149 -3.365
F -1.241 -1.368 -4.629
S 1.321 0.531 -1.277
C 1.546 0.926 0.522
H 0.162 -0.482 2.855
H -0.653 1.061 2.627
H -1.397 -0.424 2.028
H 2.434 0.439 0.918
H 1.582 2.001 0.680

Saddle point (Å), 1.13 eV above the start
C -0.681 0.342 1.945
C 0.308 0.402 0.826
C 0.193 -0.098 -0.442
O -0.722 -1.068 -0.759
C -0.866 -1.352 -2.038
C -1.080 -1.655 -3.169
F -1.278 -1.981 -4.394
S 1.266 0.646 -1.535
C 1.526 1.135 0.815
H -0.568 -0.573 2.529
H -0.524 1.180 2.623
H -1.704 0.378 1.572
H 2.465 0.641 0.612
H 1.602 2.101 1.311

Product (Å), -0.49 eV from the start
C -0.644 0.298 1.690
C 0.480 0.609 0.745
C 0.415 0.065 -0.628
O -0.696 -0.751 -0.725
C -0.930 -1.335 -1.884
C -1.236 -1.917 -2.876
F -1.537 -2.524 -3.964
S 1.417 0.325 -1.868
C 1.533 1.354 1.104
H -0.722 -0.773 1.869
H -0.475 0.801 2.639
H -1.601 0.624 1.286
H 2.332 1.558 0.407
H 1.599 1.760 2.102

Changing bonds at start, saddle and product (Å; atoms numbered as listed): S8-C9 1.86, 2.41, 3.15


C=CC1(Br)CCOC1=O → O=C1OCC/C1=C\CBr ([1,3] shift of a group)

Start (Å)
C -1.732 0.011 -1.684
C -0.646 -0.686 -1.352
C 0.050 -0.562 -0.047
Br -0.236 -2.243 0.961
C -0.259 0.613 0.855
C 1.007 0.702 1.696
O 2.066 0.268 0.824
C 1.574 -0.479 -0.186
O 2.249 -0.962 -1.043
H -2.192 0.716 -1.007
H -2.190 -0.118 -2.654
H -0.200 -1.392 -2.040
H -0.354 1.505 0.234
H -1.160 0.488 1.449
H 0.974 0.034 2.555
H 1.245 1.711 2.018

Saddle point (Å), 1.83 eV above the start
C -1.923 -0.602 -1.268
C -0.558 -0.575 -1.411
C 0.241 -0.011 -0.433
Br -1.089 -2.093 1.123
C -0.070 0.961 0.642
C 1.096 0.727 1.600
O 2.183 0.261 0.775
C 1.713 -0.254 -0.381
O 2.396 -0.783 -1.210
H -2.422 -0.013 -0.514
H -2.541 -1.184 -1.937
H -0.068 -1.186 -2.157
H -0.008 1.969 0.218
H -1.042 0.825 1.107
H 0.848 -0.058 2.315
H 1.440 1.619 2.111

Product (Å), -0.14 eV from the start
C -1.971 -0.849 -0.949
C -0.495 -0.869 -1.056
C 0.307 -0.106 -0.314
Br -2.587 -2.425 0.038
C -0.011 0.875 0.771
C 1.343 1.000 1.478
O 2.342 0.591 0.529
C 1.789 -0.153 -0.461
O 2.440 -0.714 -1.293
H -2.344 0.008 -0.398
H -2.460 -0.915 -1.915
H -0.041 -1.547 -1.769
H -0.313 1.834 0.348
H -0.794 0.532 1.445
H 1.406 0.335 2.338
H 1.582 2.012 1.786

Changing bonds at start, saddle and product (Å; atoms numbered as listed): C3-Br4 1.98, 2.92, 3.73; C1-Br4 3.78, 2.94, 1.96


C=C(N)C(=S)C(C)C#CC → C=C(N)C1SC(C)=C=C1C

Start (Å)
C -2.693 -1.090 0.029
C -2.274 0.134 -0.360
N -3.142 1.062 -0.908
C -0.857 0.553 -0.254
S -0.429 2.111 -0.466
C 0.188 -0.530 -0.029
C 0.502 -1.201 -1.378
C 1.412 -0.024 0.589
C 2.444 0.348 1.089
C 3.682 0.834 1.690
H -3.739 -1.354 -0.047
H -2.024 -1.833 0.423
H -2.802 2.011 -0.856
H -4.105 0.957 -0.639
H -0.228 -1.283 0.638
H 1.221 -2.003 -1.229
H -0.405 -1.609 -1.819
H 0.932 -0.467 -2.058
H 4.504 0.150 1.489
H 3.576 0.931 2.769
H 3.943 1.810 1.285

Saddle point (Å), 2.11 eV above the start
C -2.688 -0.910 -0.078
C -1.868 0.066 -0.485
N -2.194 1.007 -1.461
C -0.471 0.177 -0.004
S 0.126 1.591 0.710
C 0.604 -0.822 -0.127
C 0.417 -2.087 -0.916
C 1.883 -0.395 0.381
C 1.774 0.878 0.839
C 2.807 1.753 1.475
H -3.691 -0.994 -0.470
H -2.364 -1.640 0.647
H -1.720 1.891 -1.367
H -3.183 1.122 -1.608
H -0.160 -0.844 0.872
H 0.811 -2.932 -0.357
H -0.620 -2.267 -1.186
H 1.012 -1.991 -1.823
H 3.782 1.306 1.301
H 2.652 1.834 2.552
H 2.798 2.761 1.059

Product (Å), 0.88 eV from the start
C -2.876 -0.828 0.289
C -1.766 -0.177 -0.081
N -1.665 0.624 -1.215
C -0.467 -0.367 0.655
S 0.104 1.144 1.446
C 0.691 -0.814 -0.227
C 0.467 -2.063 -1.010
C 1.842 -0.061 -0.239
C 1.627 1.027 0.624
C 2.627 2.097 0.890
H -3.802 -0.718 -0.259
H -2.863 -1.486 1.141
H -0.965 1.349 -1.150
H -2.543 0.983 -1.552
H -0.616 -1.104 1.446
H 0.204 -2.895 -0.355
H -0.370 -1.922 -1.697
H 1.362 -2.309 -1.573
H 3.480 1.645 1.396
H 2.238 2.915 1.491
H 2.994 2.467 -0.066

Changing bonds at start, saddle and product (Å; atoms numbered as listed): C6-H15 1.09, 1.26, 2.14; C4-H15 2.14, 1.38, 1.09; S5-C9 3.71, 1.80, 1.73